Isomers by computed energy, kcal/mol (gas phase, electronic energies; best shapes found; ±0.4 kcal/mol)

COCCN[O-]  0.0
COCC[N-]O  11.7
CO[CH-]CNO  17.3
COCCO[NH-]  19.9